Isomers, calculated energies in kcal/mol (gas phase, no zero-point energy; best shapes found; from a machine-learned potential, ±0.6 kcal/mol)

| isomer | energy |
|---|---|
| O=CC(=C=CF)CCl | 0.0 |
| O=CC(C#CF)CCl | 16.8 |
| FC1=C=C(CCl)CO1 | 21.9 |
| OC/C(C#CF)=C/Cl | 24.3 |
| OC/C(C#CF)=C\Cl | 25.1 |
| F/C(Cl)=C1/CC12CO2 | 35.7 |
| FC#CC1(CCl)CO1 | 37.2 |
| FC#CC1(Cl)COC1 | 39.2 |